Easiest reactions found, calculated (gas phase, electronic energies; relative to separate molecules; products apart, ions in contact; closed-shell steps only)

reaction, barrier, reaction energy (kcal/mol)
C/C=C1\CCCSB1C >> CCC1=[B-](C)[S+]=CCC1  66.1 ± 0.6  +43.1 ± 2.1
C/C=C1\CCCSB1C >> C=CC/C(=C\C)B(C)S  85.3 ± 0.6  +19.9 ± 0.6
C/C=C1\CCCSB1C >> C=CC(=C)B(C)SCC  94.4 ± 0.7  +21.3 ± 0.6
CBC1=CCN1.C[C@@H]1C[C@H]1SP >> CB[C@@H]1NC[C@H]1PS[C@@H]1C[C@H]1C  16.1 ± 0.9  -23.4 ± 0.8
NC1C=CCOC1 >> C=C/C=C/N.C=O  49.8 ± 0.5  +23.8 ± 0.5
NC1C=CCOC1 >> C1=CCOC=C1.N  58.8 ± 0.5  +10.1 ± 0.5
NC1C=CCOC1 >> C=CCC(N)C=O  71.3 ± 0.5  +1.3 ± 0.5
NC1C=CCOC1 >> C=CCOCC=N  78.1 ± 2.1  +18.9 ± 0.5
NC1C=CCOC1 >> C=C(N)/C=C\CO  78.8 ± 0.5  +4.7 ± 0.5
NC1C=CCOC1 >> C1C[C@@H]2N[C@@H]2CO1  80.5 ± 0.5  +11.0 ± 0.5
[O-]/C(F)=N/CC(F)(F)F >> FCC(F)(F)F.N#C[O-]  77.5 ± 0.6  +7.7 ± 0.6
C/C=C\C(C)(C)CC(C)F >> C/C=C\C(C)(C)/C=C\C.F  61.5 ± 0.7  +17.4 ± 0.7
C/C=C\C(C)(C)CC(C)F >> C[C@@H]1C[C@H](F)CC(C)(C)C1  100.5 ± 0.7  -26.4 ± 0.7
N=C1CC(O)C1.S=C1C=C1 >> OC1CC(=[NH+]C2C=C2[S-])C1  2.0 ± 0.7  -3.8 ± 0.7
N=C1CC(O)C1.S=C1C=C1 >> C=CC(=S)N=C1CC(O)C1  39.6 ± 2.1  -53.1 ± 0.7
N=C1CC(O)C1.S=C1C=C1 >> N=C1CC(O)(C2C=C2S)C1  57.6 ± 0.7  -19.5 ± 0.7
O=C1NCC=C1Cl >> [O-]C1=C(Cl)CC=[NH+]1  50.8 ± 0.5  +36.2 ± 0.5
O=C1NCC=C1Cl >> OC1=NCC=C1Cl  53.8 ± 0.5  +10.5 ± 0.5
O=C1NCC=C1Cl >> [O-]C1=C(Cl)C=C[NH2+]1  70.7 ± 0.6  +38.8 ± 0.5
O=C1NCC=C1Cl >> O=C=NC/C=C/Cl  92.1 ± 0.5  +14.9 ± 0.5
O=C1NCC=C1Cl >> Oc1[nH]ccc1Cl  105.5 ± 0.5  +7.6 ± 0.5
COC#C/C(=C\F)CO >> C=O.COC=C=C=CF  52.1 ± 0.6  +23.2 ± 0.7
COC#C/C(=C\F)CO >> COC#CC1(CF)CO1  72.3 ± 0.6  +13.8 ± 0.6
COC#C/C(=C\F)CO >> CO/C=C1/OC/C1=C/F  77.6 ± 0.6  -4.2 ± 0.7
COC#C/C(=C\F)CO >> OCC(=C=C1CO1)CF  81.6 ± 0.6  +7.6 ± 0.6
COC#C/C(=C\F)CO >> C=O.COC#C/C=C\F  86.8 ± 0.6  +20.0 ± 0.6
COC#C/C(=C\F)CO >> COC=C=C1COC1F  94.6 ± 0.6  -2.8 ± 0.6
COCC[SiH](OC)C(C)=O >> COCC[SiH](C)OC.[C-]#[O+]  53.4 ± 0.7  -2.7 ± 0.7
COCC[SiH](OC)C(C)=O >> COCC/[Si](OC)=C(/C)O  64.0 ± 0.7  +37.4 ± 0.7
COCC[SiH](OC)C(C)=O >> C=C(O)[SiH](CCOC)OC  66.3 ± 0.7  +7.4 ± 0.7
COCC[SiH](OC)C(C)=O >> C.COCC[Si](=C=O)OC  86.7 ± 0.8  +35.8 ± 0.7
COCC[SiH](OC)C(C)=O >> C.COCC[Si](=O)C(C)=O  91.8 ± 0.7  +18.5 ± 0.7
COCC[SiH](OC)C(C)=O >> C.CO[SiH](CC=O)C(C)=O  92.6 ± 2.1  -1.6 ± 0.7
CCOC(C)N(C)C=O >> C/N=C\O.C=COCC  63.6 ± 0.6  +37.9 ± 0.6
CCOC(C)N(C)C=O >> C=CN(C)C=O.CCO  66.1 ± 0.6  +18.7 ± 0.6
CCOC(C)N(C)C=O >> CCOCC.CN=C=O  77.1 ± 0.7  +15.8 ± 0.6
CCOC(C)N(C)C=O >> C=O.CCO/C(C)=N/C  80.1 ± 0.6  +31.2 ± 0.6
CCOC(C)N(C)C=O >> CC=O.CCO/C=N/C  96.0 ± 0.6  +26.4 ± 0.6
C=CNP.COC(=O)Br >> Br.C=CN(P)C(=O)OC  19.6 ± 0.6  -9.3 ± 0.7
C=CNP.COC(=O)Br >> Br.C=CN=P.COC=O  37.4 ± 0.7  +23.7 ± 0.7
C=CNP.COC(=O)Br >> CC/C=[NH+]/P.O=C=O.[Br-]  58.1 ± 0.7  -37.8 ± 0.7
CC/C(=C/NCCN)ON >> CC/C([O-])=C/[NH+](N)CCN  19.3 ± 2.1  -8.1 ± 0.7
CC/C(=C/NCCN)ON >> CC=C=CNCCN.NO  82.6 ± 0.7  +30.6 ± 0.7